Isomers by computed energy, kcal/mol (gas phase, no zero-point energy; best shapes found; machine-learned potential)

isomer,energy
C/C=C1\C(CS)=NOC1N,0.0
C/C=C(C=N)\C(CS)=N/O,12.6 ± 0.7
C/C=C1/[C@@H](N)ON[C@@]12CS2,16.7 ± 0.7
C/C=C(/C=N)C(CS)N=O,29.6 ± 0.7
C[C@@H]1/C(=C(\CS)N=O)[C@H]1N,48.4 ± 0.7

isomer,energy
COCC(C)=O,0.0
COCCC=O,5.1 ± 0.2
CO/C=C/CO,12.6 ± 0.2
CO/C=C\CO,15.1 ± 0.2
C=COCOC,16.9 ± 0.2
OCC1COC1,17.9 ± 0.2
COC1COC1,26.8 ± 0.2
COCC1CO1,27.9 ± 0.2
C=[O+][CH-]COC,72.3 ± 0.3

isomer,energy
C=C[Si](C)(O)OC,0.0
C=C(OC)[SiH](C)O,38.6 ± 0.5
CO[C@@]1(C)O[Si@H]1C,65.8 ± 0.5

isomer,energy
C=C[C@@H]1O[C@@](C)(N(C)S)C[SiH2]1,0.0
C=CC1OC(C)(C[SiH3])[N+]1(C)[S-],29.5 ± 0.8
C=C=COC(C)(C[SiH3])N(C)S,36.9 ± 0.8
C=C=COC(C)(C[SiH3])[NH+](C)[S-],46.4 ± 0.8